Lowest calculated barriers found (electronic energies, gas phase; products apart; closed-shell steps only; from a machine-learned potential)

# O/N=C1\CC=C(F)C1

| product | barrier (kcal/mol) | reaction energy (kcal/mol) | kind |
|---|---|---|---|
| [O-]/[NH+]=C1\CC=C(F)C1 | 56.8 ± 0.6 | 12.6 ± 0.6 | [1,2] hydrogen shift |
| O=N[C@]12CC[C@@]1(F)C2 | 75.7 ± 0.6 | 46.5 ± 0.6 |  |
| ONC1=CC(F)=CC1 | 75.7 ± 0.6 | 11.9 ± 0.6 | [1,3] hydrogen shift |
| O=NC1CC=C(F)C1 | 82.0 ± 0.6 | 18.6 ± 0.6 | [1,3] hydrogen shift |
| F.O/N=C1/C=C=CC1 | 108.8 ± 0.6 | 73.3 ± 2.1 | loss of hydrogen fluoride |

---

# CCC1CC(C)=CS1

| product | barrier (kcal/mol) | reaction energy (kcal/mol) | kind |
|---|---|---|---|
| CC[C@H]1C[C@@H](C)[C]S1 | 64.1 ± 0.6 | 43.3 ± 0.6 | [1,2] hydrogen shift |
| C/C=C/CC(C)C=S | 69.9 ± 2.1 | 21.6 ± 0.6 |  |
| CCC/C=C(/C)C=S | 73.5 ± 0.6 | 15.9 ± 0.6 |  |
| CC/C=C/C(C)C=S | 77.2 ± 0.6 | 21.7 ± 0.6 |  |
| CC/C=C\C(C)C=S | 83.1 ± 0.6 | 22.6 ± 0.6 |  |